Lowest calculated barriers found (electronic energies, gas phase; products apart; closed-shell steps only; ±0.7 kcal/mol)

Reactant: CNCC(=O)C(O)C(C)=O
Product: CNC[C@@]1(O)O[C@H]1C(C)=O
Barrier: 55.4 kcal/mol
Reaction energy: 20.4 kcal/mol

Reactant: CNCC(=O)C(O)C(C)=O
Product: C=C=O.CNC/C(O)=C\O
Barrier: 58.8 kcal/mol
Reaction energy: 40.1 kcal/mol

Reactant: CNCC(=O)C(O)C(C)=O
Product: C=C(O)C(O)C(C)=O.C=N
Barrier: 64.8 kcal/mol
Reaction energy: 24.3 kcal/mol

Reactant: CNCC(=O)C(O)C(C)=O
Product: C=C(O)C(O)C(=O)CNC
Barrier: 73.5 kcal/mol
Reaction energy: 14.7 kcal/mol

Reactant: CNCC(=O)C(O)C(C)=O
Product: CC(=O)C=O.CNCC=O
Barrier: 105.0 kcal/mol
Reaction energy: 26.0 kcal/mol